Calculated reactions, lowest barriers found (gas phase, no zero-point energy; reactants and products apart; ±0.6 kcal/mol)

From COC(F)(S)C#CO
1. COC(=S)C#CO.F; activation energy 34.5 kcal/mol; energy change -3.5 kcal/mol
2. COC(F)=C=C=O.S; activation energy 39.3 kcal/mol; energy change -10.8 kcal/mol
3. CO.OC#CC(F)=S; activation energy 39.6 kcal/mol; energy change 10.8 kcal/mol
4. COC(S)=C=C=O.F; activation energy 41.0 kcal/mol; energy change -19.7 kcal/mol
5. C=O.OC=C=C(F)S; activation energy 49.2 kcal/mol; energy change 7.3 kcal/mol
6. COC(F)(S)C=C=O; activation energy 62.1 kcal/mol; energy change -35.6 kcal/mol
From C=C1CON1.CC1=C(N)S1
1. C[C@@]1(C(N)=S)C[C@]12CON2; activation energy 12.6 kcal/mol; energy change -61.7 kcal/mol
2. C=C1CON1.CC1SC1=N; activation energy 18.4 kcal/mol; energy change -25.7 kcal/mol
From C1=CO[SiH2]C=N1
1. C1=NCC=[O+][SiH-]1; activation energy 47.2 kcal/mol; energy change 39.8 kcal/mol
2. C1=NC=[SiH]OC1; activation energy 48.1 kcal/mol; energy change 24.3 kcal/mol
3. C1=NC[Si@@H]2O[C@H]12; activation energy 64.9 kcal/mol; energy change 22.4 kcal/mol